Calculated reactions, lowest barriers found (electronic energies, gas phase; relative to separate molecules; products apart, ions in contact; machine-learned potential, ±2 kJ/mol)

Reactions of COCC(Cl)=C=O

| product | barrier (kJ/mol) | reaction energy (kJ/mol) | kind |
|---|---|---|---|
| C=C(Cl)C(=O)OC | 184 | -126 | [1,3] shift of a group |
| C=C(Cl)C=O.C=O | 210 | +10 | loss of formaldehyde |
| CO/C=C\C(=O)Cl | 212 | -90 |  |
| CO/C=C(\Cl)C=O | 216 | -49 | [1,3] hydrogen shift |
| CC1(Cl)COC1=O | 311 | -141 |  |

Reactions of C=C(N)SC(C)O

| product | barrier (kJ/mol) | reaction energy (kJ/mol) | kind |
|---|---|---|---|
| CC(N)=S.CC=O | 98 | -3 | loss of acetaldehyde |
| C=CO.CC(N)=S | 175 | +35 |  |
| CC(=N)SC(C)O | 253 | -41 | [1,3] hydrogen shift |

Reactions of C[N+](C)=CC1CC1

| product | barrier (kJ/mol) | reaction energy (kJ/mol) | kind |
|---|---|---|---|
| C=CCC=[N+](C)C | 221 | +5 |  |
| C[N+](C)=C1CCC1 | 264 | -17 |  |
| C1=CC1.C=[N+](C)C | 368 | +255 |  |

Reactions of CCNC1=CC1.N=C(O)SN

| product | barrier (kJ/mol) | reaction energy (kJ/mol) | kind |
|---|---|---|---|
| CCNC1(NC(=O)SN)CC1 | 23 | -239 | addition |
| CCNC1(C(N)(O)SN)C=C1 | 212 | -33 | addition |